Calculated reactions, lowest barriers found (gas phase, no zero-point energy; products apart; machine-learned potential, ±0.9 kJ/mol)

Reactant: FC[SiH3]
Product: C[SiH2]F
Reaction energy: -260 kJ/mol
Barrier: 220 kJ/mol

Reactant: FC[SiH3]
Product: C=[SiH2].F
Reaction energy: 100 kJ/mol
Barrier: 303 kJ/mol